Computed barriers and reaction energies (gas phase, no zero-point energy; relative to separate molecules; products apart, ions in contact; closed-shell steps only)

reactant: C[C:1](C1CN1)=[S:2].O[CH2:3]N=[C:4]=S
product: C[C@H:1]([C@H]1CN1)[S:2][C:4](=S)/N=[CH:3]/O
bonds: broken C3-H5; formed C1-H5, S2-C4
reaction energy: -17.1 ± 0.8 kcal/mol
barrier: 32.2 ± 0.8 kcal/mol

reactant: C[C:1](C1CN1)=[S:2].O[CH2:3]N=[C:4]=S
product: C[C@:1]([C@H]1CN1)([SH:2])[C:4](=S)/N=[CH:3]/O
bonds: broken C3-H5; formed C1-C4, S2-H5
reaction energy: -14.8 ± 0.8 kcal/mol
barrier: 41.2 ± 0.8 kcal/mol

reactant: CC(=[S:1])[CH:2]1CN1.OCN=[C:3]=[S:4]
product: C/C([S:1]/[C:3](=N\CO)[SH:4])=[C:2]1/CN1
bonds: broken C2-H5; formed S1-C3, H5-S4
reaction energy: 8.5 ± 0.8 kcal/mol
barrier: 42.3 ± 0.8 kcal/mol


reactant: BN(N)/[CH:1]=C/[OH:2].CC1(C)C2[C:3]1=[CH:4]2
product: BN(N)[C@@H:1](C=[O:2])[C@@H:4]1[C@H]2C(C)(C)[C@H:3]21
bonds: broken O2-H5; formed C1-C4, H5-C3
reaction energy: -63.9 ± 0.8 kcal/mol
barrier: 4.1 ± 0.8 kcal/mol


reactant: FC(F)(F)[CH:2]([CH3:1])[NH3+:3]
product: FC(F)(F)[CH:2]=[CH2:1].[NH4+:3]
bonds: broken C1-H4, C2-N3; formed N3-H4
reaction energy: 9.6 ± 0.5 kcal/mol
barrier: 65.3 ± 0.5 kcal/mol

reactant: FC(F)(F)[CH:2]([CH3:1])[NH3+:3]
product: FC(F)(F)[CH2:2][CH2:1][NH3+:3]
bonds: broken C1-H4, C2-N3; formed C1-N3, C2-H4
reaction energy: -4.0 ± 0.5 kcal/mol
barrier: 69.6 ± 0.5 kcal/mol

reactant: C[CH:1]([NH3+:2])[C:3](F)(F)[F:4]
product: C[CH:1]([C:3](F)(F)[NH3+:2])[F:4]
bonds: broken C1-N2, C3-F4; formed C1-F4, N2-C3
reaction energy: 12.1 ± 0.5 kcal/mol
barrier: 73.4 ± 0.5 kcal/mol

reactant: C[CH:1]([NH3+])[C:2](F)(F)[F:3]
product: C[C:1]([NH3+])=[C:2](F)F.[FH:3]
bonds: broken C1-H4, C2-F3; formed F3-H4
reaction energy: 20.8 ± 0.5 kcal/mol
barrier: 81.5 ± 0.5 kcal/mol


reactant: C#[N+:2][O-:3].ClCC[NH2:1]
product: C#[N:2].ClCC[NH2+:1][O-:3]
bonds: broken N2-O3; formed N1-O3
reaction energy: 2.9 ± 0.5 kcal/mol
barrier: 49.9 ± 0.5 kcal/mol

reactant: N[CH2:1]CCl.[N+](#[CH:2])[O-:3]
product: N[CH:1](CCl)/[CH:2]=N\[OH:3]
bonds: broken C1-H4; formed C1-C2, H4-O3
reaction energy: -32.8 ± 0.5 kcal/mol
barrier: 52.4 ± 2.1 kcal/mol

reactant: NC[CH2:1][Cl:2].[N+](#[CH:3])[O-:4]
product: NC[CH2:1][O:4]/N=[CH:3]\[Cl:2]
bonds: broken C1-Cl2; formed C1-O4, Cl2-C3
reaction energy: -23.7 ± 0.5 kcal/mol
barrier: 55.1 ± 0.5 kcal/mol

reactant: NCCCl.[N+](#[CH:1])[O-:2]
product: NCCCl.[N+](#[C-:1])[OH:2]
bonds: broken C1-H3; formed O2-H3
reaction energy: 14.7 ± 0.5 kcal/mol
barrier: 67.0 ± 0.6 kcal/mol


reactant: CC[OH:3].Cl[CH2:1][Cl:2]
product: CC[O:3][CH2:1]Cl.[ClH:2]
bonds: broken C1-Cl2, O3-H4; formed C1-O3, Cl2-H4
reaction energy: -4.8 ± 0.4 kcal/mol
barrier: 55.8 ± 0.5 kcal/mol

reactant: Cl[CH2:1][Cl:2].OC[CH3:3]
product: OC[CH2:3][CH2:1]Cl.[ClH:2]
bonds: broken C1-Cl2, C3-H4; formed C1-C3, Cl2-H4
reaction energy: -10.9 ± 0.4 kcal/mol
barrier: 76.8 ± 0.5 kcal/mol


reactant: CS[CH2:1][Cl:2].[CH2:3]=[PH:4]
product: CS[CH2:1][CH2:3][PH:4][Cl:2]
bonds: broken C1-Cl2; formed C1-C3, Cl2-P4
reaction energy: -44.2 ± 0.4 kcal/mol
barrier: 39.9 ± 0.4 kcal/mol

reactant: CS[CH2:1][Cl:2].[CH2:3]=[PH:4]
product: CS[CH2:1][PH:4][CH2:3][Cl:2]
bonds: broken C1-Cl2; formed C1-P4, Cl2-C3
reaction energy: -27.3 ± 0.4 kcal/mol
barrier: 44.3 ± 0.4 kcal/mol


reactant: CS(=O)(=O)[CH2:1]Cl.[O+](=[O:2])[O-:3]
product: CS(=O)(=O)[CH:1](Cl)[O:2]O[OH:3]
bonds: broken C1-H4; formed C1-O2, H4-O3
reaction energy: -39.6 ± 0.6 kcal/mol
barrier: 28.5 ± 2.1 kcal/mol

reactant: O=S(=O)(CCl)[CH3:1].[O+](=[O:2])[O-:3]
product: O=S(=O)(CCl)[CH2:1][O:2]O[OH:3]
bonds: broken C1-H4; formed C1-O2, H4-O3
reaction energy: -41.3 ± 0.6 kcal/mol
barrier: 32.0 ± 2.1 kcal/mol


reactant: CO/[C:2](C/[N:3]=C\[NH2:4])=N/[NH:1]C
product: CO[CH:2](C[NH:3]C=[NH:4])/N=[N:1]/C
bonds: broken N1-H5, N4-H6; formed C2-H6, N3-H5
reaction energy: 7.5 ± 0.7 kcal/mol
barrier: 53.9 ± 0.7 kcal/mol


reactant: C[P:3](C)(C)=[CH2:2].FC(F)(F)[CH2:1]Cl
product: C[P:3](C)(C)([CH:1](Cl)C(F)(F)F)[CH3:2]
bonds: broken C1-H4; formed C1-P3, H4-C2
reaction energy: -1.2 ± 0.8 kcal/mol
barrier: 13.9 ± 0.8 kcal/mol

reactant: C[P:3](C)(C)=[CH2:2].FC(F)(F)[CH2:1]Cl
product: C[P:3](C)C.FC(F)(F)[CH:1](Cl)[CH3:2]
bonds: broken C1-H4, C2-P3; formed C1-C2, H4-C2
reaction energy: -29.8 ± 0.8 kcal/mol
barrier: 43.0 ± 0.8 kcal/mol

reactant: C[P:4](C)(C)=[CH2:3].F[C:1](F)(CCl)[F:2]
product: C[P:4](C)(C)([F:2])[CH2:3][C:1](F)(F)CCl
bonds: broken C1-F2; formed C1-C3, F2-P4
reaction energy: -40.0 ± 0.8 kcal/mol
barrier: 54.6 ± 0.8 kcal/mol


reactant: F[C@H]1OC[C@@H:2]([CH3:1])[O:4]C1=[O:3]
product: FC(OC[CH:2]=[CH2:1])C([OH:3])=[O:4]
bonds: broken C1-H5, C2-O4; formed O3-H5
reaction energy: 11.6 ± 0.6 kcal/mol
barrier: 58.2 ± 0.6 kcal/mol

reactant: C[C@@H:1]1[CH2:2]O[C@H](F)C(=[O:3])[O:4]1
product: C/[CH:1]=[CH:2]/OC(F)C([OH:3])=[O:4]
bonds: broken C1-O4, C2-H5; formed O3-H5
reaction energy: 10.1 ± 0.6 kcal/mol
barrier: 69.1 ± 0.6 kcal/mol

reactant: C[C@@H:1]1CO[C@H](F)[C:2](=O)[O:3]1
product: C[C:1](COC(F)[CH:2]=O)=[O:3]
bonds: broken C1-H4, C2-O3; formed C2-H4
reaction energy: 18.1 ± 0.6 kcal/mol
barrier: 74.2 ± 0.7 kcal/mol

reactant: C[C@@H]1CO[C@H:1](F)C(=[O:2])O1
product: CC1CO[C:1](F)=C([OH:2])O1
bonds: broken C1-H3; formed O2-H3
reaction energy: 27.0 ± 0.7 kcal/mol
barrier: 81.3 ± 0.6 kcal/mol


reactant: CC[C:1](C)(/C(CS)=[N:4]/C)[O:2][CH3:3]
product: CC/[C:1](C)=C(\CS)[NH:4]C.[O:2]=[CH2:3]
bonds: broken C1-O2, C3-H5; formed N4-H5
reaction energy: 16.4 ± 0.8 kcal/mol
barrier: 52.2 ± 0.8 kcal/mol

reactant: CCC(C)(OC)/[C:1](C[SH:2])=N/[CH3:3]
product: CC[C@@](C)(OC)[C@@H:1](C[SH:2])N=[CH2:3]
bonds: broken S2-H4, C3-H5; formed C1-H4, S2-H5
reaction energy: 2.1 ± 0.8 kcal/mol
barrier: 62.4 ± 2.1 kcal/mol


reactant: FC(F)(F)c1cc[c:1](CCl)[cH:2]c1.[BH3:3]
product: FC(F)(F)C1=C[C@H:2]([BH2:3])[C@@H:1](CCl)C=C1
bonds: broken B3-H4; formed C1-H4, C2-B3
reaction energy: -1.5 ± 0.9 kcal/mol
barrier: 10.1 ± 0.9 kcal/mol

reactant: FC(F)(F)c1cc[c:1](CCl)[cH:2]c1.[BH3:3]
product: FC(F)(F)C1=C[CH2:2][C:1](CCl)([BH2:3])C=C1
bonds: broken B3-H4; formed C1-B3, C2-H4
reaction energy: -1.9 ± 0.9 kcal/mol
barrier: 11.2 ± 0.9 kcal/mol

reactant: FC(F)(F)c1c[cH:1]c(CCl)c[cH:2]1.[BH3:3]
product: FC(F)(F)C1=C[CH:1]([BH2:3])C(CCl)=C[CH2:2]1
bonds: broken B3-H4; formed C1-B3, C2-H4
reaction energy: -3.0 ± 0.9 kcal/mol
barrier: 36.2 ± 0.9 kcal/mol

reactant: FC(F)(F)[c:2]1cc[c:1](CCl)cc1.[BH3:3]
product: FC(F)(F)[C@:2]1([BH2:3])C=C[C@H:1](CCl)C=C1
bonds: broken B3-H4; formed C1-H4, C2-B3
reaction energy: -1.7 ± 0.9 kcal/mol
barrier: 37.9 ± 0.9 kcal/mol